Lowest calculated barriers found (gas phase, no zero-point energy; reactants and products apart; closed-shell steps only)

{"reactant": "BrC1CCN1.S=C1CP2OC12", "reactions_kj_mol": [{"product": "C1=NCC1.SC1=COP(Br)C1", "barrier": 45, "reaction_energy": -149, "error": 3}, {"product": "C=C(S[C@@H]1CCN1)[C@H]1OP1Br", "barrier": 131, "reaction_energy": -131, "error": 4}, {"product": "Br[C@@H]1CCN1S[C@H]1CP2O[C@@H]12", "barrier": 188, "reaction_energy": -44, "error": 3, "type": "addition"}]}

{"reactant": "NC=C=C=NN", "reactions_kj_mol": [{"product": "N=CC=C=NN", "barrier": 196, "reaction_energy": -52, "error": 2, "type": "[1,3] hydrogen shift"}, {"product": "N=CC#CNN", "barrier": 203, "reaction_energy": 19, "error": 2, "type": "[1,5] hydrogen shift"}, {"product": "N=N[C]/C=C\\N", "barrier": 217, "reaction_energy": -28, "error": 2, "type": "[1,4] hydrogen shift"}, {"product": "N=N[C]/C=C/N", "barrier": 221, "reaction_energy": -21, "error": 2, "type": "[1,4] hydrogen shift"}, {"product": "[NH-]C=C=CN=[NH2+]", "barrier": 270, "reaction_energy": 169, "error": 9, "type": "[1,4] hydrogen shift"}, {"product": "N=NC#CCN", "barrier": 278, "reaction_energy": 41, "error": 2, "type": "[1,5] hydrogen shift"}]}

{"reactant": "CN(S)C=O.O=C(O)CCO", "reactions_kj_mol": [{"product": "CN(S)C(O)OC(=O)CCO", "barrier": 52, "reaction_energy": 12, "error": 3, "type": "addition"}, {"product": "C/[N+]([S-])=C\\O.O=C(O)CCO", "barrier": 99, "reaction_energy": 93, "error": 3}, {"product": "CN(S)C(O)OCCC(=O)O", "barrier": 174, "reaction_energy": 8, "error": 3, "type": "addition"}]}

{"reactant": "C/C(Cl)=C\\SS.CP(C)/N=C\\S", "reactions_kj_mol": [{"product": "CC(Cl)C=S=S.CP(C)NC=S", "barrier": 60, "reaction_energy": -20, "error": 4}, {"product": "C/C(Cl)=C\\[SH]=S.CP(C)/N=C\\S", "barrier": 183, "reaction_energy": 100, "error": 4, "type": "hydrogen shift, carried by another molecule"}]}